Lowest calculated barriers found (electronic energies, gas phase; products apart; closed-shell steps only; machine-learned potential)

Reactant: CCC(C)(C(C)=O)C(C)C
Product: C/C(O)=C(\C)C(C)C.C=C
Reaction energy: 37 ± 1 kcal/mol
Barrier: 61 ± 1 kcal/mol

Reactant: CCC(C)(C(C)=O)C(C)C
Product: C=C=O.CCC(C)C(C)C
Reaction energy: 28 ± 1 kcal/mol
Barrier: 89 ± 1 kcal/mol

Reactant: CCC(C)(C(C)=O)C(C)C
Product: CC(C)[C@]1(C)CCO[C@@H]1C
Reaction energy: 6 ± 1 kcal/mol
Barrier: 98 ± 2 kcal/mol